Loss of methylamine, calculated barrier and reaction energy (electronic energies, gas phase; products apart; closed-shell steps only; ±2 kJ/mol)

(barrier, reaction energy; kJ/mol)
CNC(C)(O)C#CCl>>CC(=O)C#CCl.CN  159  42
CNC1NNC(=O)O1>>CN.O=c1[nH]nco1  219  24
CNN(C)C(C)CF>>C=NC(C)CF.CN  284  -22
C#CC(C)NC>>C#CC=C.CN  294  75
CNC(C)(C)C(=N)CBr>>C=C(C)C(=N)CBr.CN  295  79
CNN(C)CN>>C=NCN.CN  313  -9
CCOC(C)(CCCO)NC>>C=C(CCCO)OCC.CN  333  78
CCOC(C)(CCCO)NC>>CCO/C(C)=C\CCO.CN  337  84
CN(CN)C(N=O)C(C)(C)N>>C=NC(N=O)C(C)(C)N.CN  346  69